Isomers by computed energy, kJ/mol (gas phase, electronic energies; best shapes found; ±3 kJ/mol)

isomer,energy
C/C=N/C=N\N(C)C=O,0
C/C=N/C=N/N(C)C=O,9
C/C=N\C=N/N(C)C=O,13
C/N=N/C1N=C(C)CO1,30
C=NN/C=N/C(C)C=O,47
C/N=N/C=N/C(C)C=O,72
C/N=N/C=N/C(C)=C/O,81
CNN=C=NC(C)C=O,87

isomer,energy
CC(=O)C(O)(Cl)CO,0
C=C(O)C(O)(Cl)CO,59
C[C@@]1(O)OC[C@]1(O)Cl,68